Addition, calculated (gas phase, electronic energies; relative to separate molecules; closed-shell steps only; ±4 kJ/mol)

barrier, reaction energy in kJ/mol
- Cc1ncc(CO)o1.NC#CON → CC1=NCC(CO)(C(=C=N)ON)O1: 110, -135
- CC([SiH3])C#N.OC1=CSBO1 → CC([SiH3])C(=N)OC1=CSBO1: 182, -21
- C#C/C(Cl)=C\C.O=CC(O)CO → C#C[C@H](Cl)[C@H](C)O/C=C(\O)CO: 183, -25
- C=C=C(Cl)ON1N=CO1.CS/C=C(/C)O → C=C(O/C(C)=C\SC)C(Cl)ON1N=CO1: 228, -126
- CCC(Br)NP.S=C=NC=S → C[C@H](C(=S)/N=C\S)[C@@H](Br)NP: 228, -39
- C=C1OC1ON.CP(CO)CO → CP(CO)COC[C@H]1O[C@@H]1ON: 259, -86